Calculated barriers for different R in [R]C=N with isoprene ([4+2] cycloaddition) (gas phase, no zero-point energy; relative to separate molecules; lowest routes found; ±0.7 kcal/mol)

R = chloromethyl: C=CC(=C)C.N=CCCl → CC1=CCNC(CCl)C1

R,barrier / kcal/mol,reaction energy / kcal/mol
propargyl,23.9,-33.9
acetyl,24.1,-33.0
H,25.4,-34.4
hydroxymethyl,26.7,-32.6
chloromethyl,26.9,-35.2
dimethylphosphino,28.1,-33.3
fluoro,29.7,-33.0
acetoxy,32.4,-33.0